Computed reactions and barriers (gas phase, no zero-point energy; reactants and products apart; closed-shell steps only; ±0.6 kcal/mol)

C1=C(C=[O:1])OC[BH:2]C1>>C1=C2C=[O+:1][BH-:2](C1)CO2
formed O1-B2
reaction energy 39 kcal/mol, activation energy 45 kcal/mol

CC/C(O)=C1/N[CH2:1][S:2]1>>CC/C(O)=C(/[NH+]=[CH2:1])[S-:2]
broken C1-S2
reaction energy 5 kcal/mol, activation energy 26 kcal/mol

NOC(C=[O:2])=[C:1]=O>>NOC1=C[O:2][C:1]1=O
formed C1-O2
reaction energy 11 kcal/mol, activation energy 16 kcal/mol

O=[C:2]=C(C=[O:3])O[NH2:1]>>O=[C:2]1/C(=C/[OH:3])O[NH:1]1
broken N1-H4; formed N1-C2, O3-H4
reaction energy -6 kcal/mol, activation energy 53 kcal/mol

N[O:1][C:2](=[C:3]=O)[CH:4]=O>>N[O:1][C:3](=O)[CH:2]=[C:4]=O
broken O1-C2, C4-H5; formed O1-C3, C2-H5
reaction energy -30 kcal/mol, activation energy 53 kcal/mol

C=C(C)[C@@H:1]1CC[C@@:2]1(CCl)[NH2:3]>>C=C(C)[CH2:1]CC[C:2](CCl)=[NH:3]
broken C1-C2, N3-H4; formed C1-H4
reaction energy -7 kcal/mol, activation energy 83 kcal/mol

C=C(C)[C@@H]1C[CH2:1][C@@:2]1(CCl)[NH2:3]>>C=C(C)C(C[CH3:1])[C:2](CCl)=[NH:3]
broken C1-C2, N3-H4; formed C1-H4
reaction energy -8 kcal/mol, activation energy 87 kcal/mol

CC(F)[SiH2][NH2:2].CNC[PH2:1]>>CNC[PH:1][NH:2][SiH2]C(C)F.[H:3][H:4]
broken P1-H3, N2-H4; formed P1-N2, H3-H4
reaction energy 5 kcal/mol, activation energy 68 kcal/mol

CO[C@:1]1([C@H:2](O)[Cl:3])CC[O:4]1>>CO[C@:1]1([Cl:3])CC[O:4][C@@H:2]1O
broken C1-O4, C2-Cl3; formed C1-Cl3, C2-O4
reaction energy -16 kcal/mol, activation energy 45 kcal/mol

CO[C@]1([C@H:1]([OH:2])[Cl:3])CCO1>>COC1([CH:1]=[O:2])CCO1.[ClH:3]
broken C1-Cl3, O2-H4; formed Cl3-H4
reaction energy 14 kcal/mol, activation energy 47 kcal/mol

CO[C@:1]1([C@H](O)Cl)[CH2:2][CH2:3][O:4]1>>CO[C:1](C(O)Cl)=[O:4].[CH2:2]=[CH2:3]
broken C1-C2, C3-O4
reaction energy -6 kcal/mol, activation energy 58 kcal/mol

CO[C@:1]1([C@H](O)Cl)[CH2:2][CH2:3][O:4]1>>CO[C:1](C(O)Cl)=[CH2:2].[CH2:3]=[O:4]
broken C1-O4, C2-C3
reaction energy 17 kcal/mol, activation energy 60 kcal/mol

O[C@H](Cl)[C@@:3]1([O:2][CH3:1])CC[O:4]1>>OC(Cl)[C:3](CC[O:4][CH3:1])=[O:2]
broken C1-O2, C3-O4; formed C1-O4
reaction energy -14 kcal/mol, activation energy 72 kcal/mol

C/C=C(\OC)[CH:1]([NH2:2])[NH:3]C>>C/C=C(\OC)[CH:1]=[NH:2].C[NH2:3]
broken C1-N3, N2-H4; formed N3-H4
reaction energy 16 kcal/mol, activation energy 55 kcal/mol

CNC(N)/C(=[CH:1]/C)[O:2][CH3:3]>>CNC(N)C([CH:1](C)[CH3:3])=[O:2]
broken O2-C3; formed C1-C3
reaction energy -25 kcal/mol, activation energy 77 kcal/mol

CN[CH:2](/C(=C/[CH3:1])OC)[NH2:3]>>CN/[CH:2]=C(\C=[CH2:1])OC.[NH3:3]
broken C1-H4, C2-N3; formed N3-H4
reaction energy 15 kcal/mol, activation energy 79 kcal/mol

C/C=[C:1](\[O:2]C)[CH:3](N)NC>>CC=[C:1]=[C:3](N)NC.C[OH:2]
broken C1-O2, C3-H4; formed O2-H4
reaction energy 25 kcal/mol, activation energy 82 kcal/mol

BCC/C(C)=[C:1](\[OH:2])[Br:3]>>BCCC(C)=[C:1]=[O:2].[BrH:3]
broken C1-Br3, O2-H4; formed Br3-H4
reaction energy 12 kcal/mol, activation energy 42 kcal/mol

O/C(Br)=C(\C[CH2:2][BH2:1])[CH3:3]>>O/C(Br)=C(\C[CH3:2])[CH2:3][BH2:1]
broken B1-C2, C3-H4; formed B1-C3, C2-H4
reaction energy -3 kcal/mol, activation energy 46 kcal/mol

C([OH:1])=[C:2]1CNC1.O=c1[nH]o[cH:4][cH:3]1>>O=C1NO[CH2:4][CH:3]1[C:2]1(C=[O:1])CNC1
broken O1-H5; formed C2-C3, H5-C4
reaction energy -25 kcal/mol, activation energy 36 kcal/mol

O[CH:1]=[C:2]1CNC1.c1c(=[O:3])[nH]o[cH:4]1>>O[C@H:1]1[C:2]2(CNC2)[C@H:4]2C=C(NO2)[O:3]1
formed C1-O3, C2-C4
reaction energy 49 kcal/mol, activation energy 61 kcal/mol

C[C@H]1[C@@H](Cl)OCC([S:2][CH3:1])=[N:3]1>>C[C@H]1[C@@H](Cl)OCC(=[S:2])[N:3]1[CH3:1]
broken C1-S2; formed C1-N3
reaction energy -3 kcal/mol, activation energy 61 kcal/mol

CSC1=N[C@@H:1](C)[C@@H:2](Cl)[O:3]C1>>CS/C(C[OH:3])=N/[C:1](C)=[CH:2]\Cl
broken C1-H4, C2-O3; formed O3-H4
reaction energy 13 kcal/mol, activation energy 84 kcal/mol

CSC1=N[C@@H:1]([CH3:2])[C@@H:3](Cl)OC1>>CS/C(CO[CH2:3]Cl)=N/[CH:1]=[CH2:2]
broken C1-C3, C2-H4; formed C3-H4
reaction energy 25 kcal/mol, activation energy 105 kcal/mol

BCC(C)[CH:1]=[S:2].N[CH:3]1C(C=O)=[CH:4]1>>BC[C@@H](C)[C@H:1]([SH:2])[C@@H:4]1C(C=O)=[C:3]1N
broken C3-H5; formed C1-C4, S2-H5
reaction energy -36 kcal/mol, activation energy 13 kcal/mol

C1CC(C[NH2:1])C1.N#C[C:2]1=C2NC21>>N#C[C@:2]1([NH2+:1]CC2CCC2)[C-]2N[C@H]21
formed N1-C2
reaction energy 4 kcal/mol, activation energy 12 kcal/mol

N#CC1=[C:1]2[NH:2][CH:3]12.NCC1CCC1>>N#CC1=[CH:3][N:2]=[CH:1]1.NCC1CCC1
broken C1-C3, N2-H4; formed C1-H4
reaction energy -21 kcal/mol, activation energy 18 kcal/mol

N#CC1=[C:3]2N[CH:4]12.NC[CH:1]1CC[CH2:2]1>>N#CC1=[CH:4]N[C@@:3]12[C@H:1](CN)CC[CH2:2]2
broken C1-C2, C3-C4; formed C1-C3, C2-C3
reaction energy -99 kcal/mol, activation energy 40 kcal/mol